Loss of formaldehyde: 6 computed examples (electronic energies, gas phase; closed-shell steps only; from a machine-learned potential)

barrier in kJ/mol
- N#CCCO → C=C=N.C=O: 228 ± 2
- OCC(O)CCCl → C=O.OCCCCl: 413 ± 2
- COc1ccc(CC(O)C(F)(F)F)cc1 → C=O.OC(Cc1ccccc1)C(F)(F)F: 461 ± 4
- COc1ccc(C(O)CC=O)cc1 → C=O.O=CCC(O)c1ccccc1: 463 ± 3
- C/N=C(\C)C(N)CO → C=O.CN/C(C)=C\N: 147 ± 2
- OCCC(O)c1cccs1 → C=O.CC(O)c1cccs1: 405 ± 3